Calculated barriers (gas phase, electronic energies; from a machine-learned potential, ±3 kJ/mol)

CC(=O)[O:3][NH:2][CH2:1][Si:4](C)(C)C>>CC(=O)[OH:3].C[Si:4](C)(C)[N:2]=[CH2:1]
broken C1-Si4, N2-O3, N2-H5; formed N2-Si4, O3-H5
activation energy 137 kJ/mol

CC([O:3][NH:2][CH2:1][Si:5](C)(C)C)=[O:4]>>CC(=[O:3])[O:4][CH2:1][NH:2][Si:5](C)(C)C
broken C1-Si5, N2-O3; formed C1-O4, N2-Si5
activation energy 137 kJ/mol

CC([O:3][NH:2][CH2:1][Si](C)(C)C)=[O:4]>>CC(=[O:3])[OH:4].C[Si](C)(C)[CH:1]=[NH:2]
broken C1-H5, N2-O3; formed O4-H5
activation energy 152 kJ/mol

CC([O:3][NH:2][CH2:1][SiH3:5])=[O:4]>>CC(=[O:3])[OH:4].[CH2:1]=[N:2][SiH3:5]
broken C1-Si5, N2-O3, N2-H6; formed N2-Si5, O4-H6
activation energy 127 kJ/mol

CC([O:3][NH:2][CH2:1][SiH3])=[O:4]>>CC(=[O:3])[OH:4].[SiH3][CH:1]=[NH:2]
broken C1-H5, N2-O3; formed O4-H5
activation energy 162 kJ/mol

CC([O:3][NH:2][CH2:1][SiH3:5])=[O:4]>>CC(=[O:3])[O:4][SiH3:5].[CH2:1]=[NH:2]
broken C1-Si5, N2-O3; formed O4-Si5
activation energy 200 kJ/mol